Computed reactions and barriers (gas phase, no zero-point energy; products apart; from a machine-learned potential)

reactant: CC1([CH:1]=[O:2])C[CH2:4]N=[CH:3]1
product: C[C@@]12C[CH:4]=N[C@@H:3]1[C@@H:1]2[OH:2]
bonds: broken C4–H5; formed C1–C3, O2–H5
reaction energy: +15.8 ± 0.6 kcal/mol
barrier: 48.6 ± 0.6 kcal/mol

reactant: C[C:1]1([CH:2]=O)C=N[CH2:3]C1
product: C[C:1]1=CN=[CH:3]C1.O=[CH2:2]
bonds: broken C1–C2, C3–H4; formed C2–H4
reaction energy: +25.7 ± 0.6 kcal/mol
barrier: 57.7 ± 0.6 kcal/mol

reactant: O=C[C:2]1([CH3:1])C=N[CH2:3]C1
product: O=C[C:2]1=CN=[CH:3]C1.[CH4:1]
bonds: broken C1–C2, C3–H4; formed C1–H4
reaction energy: +12.9 ± 0.6 kcal/mol
barrier: 75.6 ± 2.1 kcal/mol

reactant: O=[CH:3][C:2]1([CH3:1])C=NCC1
product: C1=NCC[C:2]1=[CH2:1].O=[CH2:3]
bonds: broken C1–H4, C2–C3; formed C3–H4
reaction energy: +28.5 ± 0.6 kcal/mol
barrier: 76.9 ± 0.6 kcal/mol

reactant: CC1(C=O)CC[N:2]=[CH:1]1
product: CC1(C=O)CC[NH:2][C:1]1
bonds: broken C1–H3; formed N2–H3
reaction energy: +30.5 ± 0.6 kcal/mol
barrier: 77.3 ± 0.6 kcal/mol

reactant: C[C:1]1(C=O)C=N[CH2:2][CH2:3]1
product: C/[C:1](C=O)=C/N=[CH:2]\[CH3:3]
bonds: broken C1–C3, C2–H4; formed C3–H4
reaction energy: +12.0 ± 0.6 kcal/mol
barrier: 100.9 ± 2.1 kcal/mol